Addition, calculated (gas phase, electronic energies; relative to separate molecules; closed-shell steps only)

(reaction energy; kcal/mol)
C#CCC(=C)C.CBC → C#CCC(C)(C)B(C)C: -31.0 ± 0.6
C/C=C/C=O.C=P → CPC(C)C=C=O: -24.8 ± 0.5
Br.C=C/C=C/C=C → C=CC/C=C\CBr: -11.1 ± 0.5
C=C/C=C\C1CO1.C=P → C=C=C[C@@H](PC)[C@@H]1CO1: -15.8 ± 0.6
C/C=C/C=O.C=CN(C)C → C=C[C@@H](C=O)[C@H](C)N(C)C: -12.9 ± 0.7
C=C/C=C\NC(C)=O.C=CO → C=CCC(CC=O)NC(C)=O: -26.5 ± 0.8
Br.C=C/C=C/CC → CCC/C=C/CBr: -17.1 ± 0.5
Br.C=C/C=C/CC#N → C/C=C/C(Br)CC#N: -18.6 ± 0.6
C=C/C=C/COC.Cl → COC/C=C/C(C)Cl: -16.9 ± 0.6
C=C/C=C\CC=C.Cl → C=C/C=C\CC(C)Cl: -22.1 ± 0.6
C=C/C=C\CN.[SiH4] → C/C=C\C([SiH3])CN: -28.4 ± 0.5
C=C/C=C\F.Nc1ccccc1 → C[C@@H](/C=C\F)[C@@H]1C=CC=CC1=N: 5.7 ± 0.8
BC.C=C/C=C/c1cccs1 → CBC/C=C/Cc1cccs1: -27.4 ± 0.8
C#N.C=C/C=C/CCl → N=CCC=C=CCCl: 5.9 ± 0.6
C/C=C\[SiH3].C=COC → C=CC([SiH3])CCOC: -18.2 ± 0.6
C=C/C=C/C.c1ccncc1 → CC/C=C\Cc1ccccn1: -21.7 ± 0.8
C=C(C)COC.C=CO → C=COC(C)(C)COC: -16.5 ± 0.4
CCOC(=S)Br.NOCC(=O)O → CCOC(S)(Br)O/C(O)=C/ON: 25.2 ± 0.8
BO.C=C/C=C/B(O)O → C/C=C/C(BO)B(O)O: -34.6 ± 0.6
C=C/C=C/N.[SiH4] → C=CC([SiH3])CN: -20.1 ± 0.4
C=C/C=C\CN.[SiH4] → CC([SiH3])/C=C\CN: -26.9 ± 0.5
C=C(C)C1CO1.S → C[C@@H](CS)[C@@H]1CO1: -18.5 ± 0.5
C/C=C/C.O → CCC(C)O: -12.8 ± 0.2
C=CC.CP(C)C → CCCCP(C)C: -22.0 ± 0.5
C/C=C\OC.CN → CCC(CN)OC: -23.2 ± 0.5